Lowest calculated barriers found (electronic energies, gas phase; products apart, ions in contact; from a machine-learned potential)

N#C/C(CS)=N\CO
- C=O.N#CC(=N)CS: Ea = 205 ± 2 kJ/mol   reaction energy 72 ± 2 kJ/mol  (loss of formaldehyde)
- N=C=C(CS)/N=C/O: Ea = 218 ± 2 kJ/mol   reaction energy 59 ± 2 kJ/mol  ([1,5] hydrogen shift)
- O/C=N/C1(CS)C=N1: Ea = 226 ± 9 kJ/mol   reaction energy 104 ± 2 kJ/mol
- OC/N=C1\[C]NSC1: Ea = 254 ± 3 kJ/mol   reaction energy 160 ± 2 kJ/mol
- N#C/C(=C\S)NCO: Ea = 269 ± 2 kJ/mol   reaction energy -6 ± 2 kJ/mol  ([1,3] hydrogen shift)
- N=C1SC/C1=N/CO: Ea = 293 ± 3 kJ/mol   reaction energy 18 ± 2 kJ/mol

CS(=O)(=O)OC[Si-](C)(C)(C)O
- CS(=O)(=O)[O-].C[Si](C)(C)CO: Ea = 65 ± 3 kJ/mol   reaction energy -127 ± 3 kJ/mol
- C=O.CS(=O)[O-].C[Si](C)(C)O: Ea = 124 ± 4 kJ/mol   reaction energy -81 ± 3 kJ/mol

CCC(C)(O)OC(=N)CS
- CCC(C)=O.NC(=O)CS: Ea = 59 ± 3 kJ/mol   reaction energy -6 ± 3 kJ/mol
- C=C(O)CC.NC(=O)CS: Ea = 184 ± 3 kJ/mol   reaction energy 43 ± 3 kJ/mol
- CCC(C)=O.N=C(O)CS: Ea = 191 ± 3 kJ/mol   reaction energy 43 ± 3 kJ/mol
- C=C(O)CC.N=C(O)CS: Ea = 239 ± 3 kJ/mol   reaction energy 92 ± 3 kJ/mol
- C=C(CC)OC(=N)CS.O: Ea = 328 ± 3 kJ/mol   reaction energy 108 ± 3 kJ/mol  (loss of water)

CCONC([SiH3])C(=O)CS
- CCON/C=C(/CS)O[SiH3]: Ea = 118 ± 3 kJ/mol   reaction energy -50 ± 3 kJ/mol  ([1,3] shift of a group)
- CCO[SiH3].N=CC(=O)CS: Ea = 118 ± 3 kJ/mol   reaction energy -171 ± 3 kJ/mol
- CCO.N=C([SiH3])C(=O)CS: Ea = 214 ± 3 kJ/mol   reaction energy -80 ± 3 kJ/mol  (loss of ethanol)
- CCONC([SiH3])/C(O)=C\S: Ea = 278 ± 3 kJ/mol   reaction energy 40 ± 3 kJ/mol  ([1,3] hydrogen shift)
- CCONC[SiH3].O=C1CS1: Ea = 296 ± 3 kJ/mol   reaction energy 123 ± 3 kJ/mol
- CCONC=[SiH2].O=CCS: Ea = 306 ± 3 kJ/mol   reaction energy 206 ± 3 kJ/mol

C[C@H]1C[C@]1(Cl)C1(CN)CC1
- C=C(C(C)Cl)C1(CN)CC1: Ea = 222 ± 3 kJ/mol   reaction energy -28 ± 3 kJ/mol
- CC(C)=C(Cl)C1(CN)CC1: Ea = 304 ± 3 kJ/mol   reaction energy -42 ± 3 kJ/mol
- C=C(C)C(Cl)C1(CN)CC1: Ea = 305 ± 3 kJ/mol   reaction energy -35 ± 3 kJ/mol
- C=N.C[C@H]1C[C@]1(Cl)C1CC1: Ea = 430 ± 3 kJ/mol   reaction energy 99 ± 3 kJ/mol

CC#[N+]CO
- C=O.CC#[NH+]: Ea = 74 ± 1 kJ/mol   reaction energy 9 ± 1 kJ/mol  (loss of formaldehyde)
- CC1=NC[OH+]1: Ea = 159 ± 1 kJ/mol   reaction energy 155 ± 2 kJ/mol  (ring closure (ring of 4))
- C=C=NC[OH2+]: Ea = 202 ± 1 kJ/mol   reaction energy 175 ± 2 kJ/mol  ([1,5] hydrogen shift)
- CC#[N+]C=O.[H][H]: Ea = 419 ± 1 kJ/mol   reaction energy 151 ± 2 kJ/mol  (loss of hydrogen)